Computed barriers and reaction energies (electronic energies, gas phase; ±0.7 kcal/mol)

CC(=O)C[CH:2]1C[O+:1]1[BH-:3](C)C>>CC(=O)C[CH2:2]C[O:1][B:3](C)C
broken O1-C2, B3-H4; formed C2-H4
ΔE = -66 kcal/mol, activation energy 39 kcal/mol

CC(=O)CC1[CH2:1][O+:2]1[BH-:3](C)C>>CC(=O)CC([CH3:1])[O:2][B:3](C)C
broken C1-O2, B3-H4; formed C1-H4
ΔE = -68 kcal/mol, activation energy 41 kcal/mol